Partners for COCCN=C=O: lowest calculated barriers found (electronic energies, gas phase; relative to separate molecules; products in contact; ±3 kJ/mol)

- vinyl alcohol → COCC/N=C(/O)CC=O (barrier 104 kJ/mol, reaction energy -47 kJ/mol)
- phosphaethene → COCCN1PCC1=O (barrier 116 kJ/mol, reaction energy -126 kJ/mol)
- dimethylamine → COCC/N=C(/O)N(C)C (barrier 136 kJ/mol, reaction energy -18 kJ/mol)
- cyclopentadiene → COCCN1C(=O)[C@H]2C=C[C@@H]1C2 (barrier 138 kJ/mol, reaction energy -60 kJ/mol)
- hydrogen sulfide → COCCNC(=O)S (barrier 154 kJ/mol, reaction energy -58 kJ/mol)
- hydrazine → COCC/N=C(/O)NN (barrier 162 kJ/mol, reaction energy -24 kJ/mol)
- pyrrole → COCCN1C(=O)[C@H]2C=C[C@@H]1N2 (barrier 163 kJ/mol, reaction energy 59 kJ/mol)
- 1,3-butadiene → COCCN1CC=CCC1=O (barrier 167 kJ/mol, reaction energy -136 kJ/mol)
- aniline → COCC/N=C(/O)Nc1ccccc1 (barrier 180 kJ/mol, reaction energy -11 kJ/mol)
- nitrone → C=[N+](C)OCCOC.N#C[O-] (barrier 219 kJ/mol, reaction energy 120 kJ/mol)